Calculated reaction path (electronic energies, gas phase; ±2 kJ/mol)

N#C[C@]1(F)P[C@@H]2O[C@@H]21 → N#C[C@]1(F)P[C@H]1C=O

11
reactant, positions in Å
N -1.0 2.3 -1.6
C -0.7 1.6 -0.7
C -0.3 0.8 0.3
F -0.8 1.2 1.5
P 1.5 0.3 0.6
C 0.7 -1.3 0.2
O -0.1 -1.2 -1.0
C -0.7 -0.7 0.2
H 2.0 0.6 -0.8
H 1.0 -2.3 0.5
H -1.6 -1.2 0.5

11
transition state, 176 kJ/mol above the reactant
N -1.2 2.6 -1.2
C -0.9 1.8 -0.5
C -0.3 0.8 0.4
F -0.6 1.2 1.7
P 1.5 0.3 0.3
C 0.6 -1.5 0.2
O 0.5 -1.9 -1.0
C -0.7 -0.6 0.2
H 1.6 0.5 -1.1
H 0.8 -2.1 1.1
H -1.4 -1.0 -0.5

11
product, -89 kJ/mol relative to the reactant
N -1.8 2.5 -0.8
C -1.1 1.7 -0.2
C -0.2 0.7 0.4
F -0.6 0.5 1.7
P 1.6 0.7 0.0
C 0.2 -1.8 0.3
O 0.0 -2.8 -0.2
C 0.1 -0.5 -0.4
H 1.4 1.4 -1.2
H 0.5 -1.8 1.4
H -0.2 -0.5 -1.4

Bond lengths, start to saddle to product (Å; atoms in order): P5–C6 1.86, 1.98, 2.84; O7–C8 1.41, 2.09, 2.36; P5–C8 2.45, 2.34, 1.89